Lowest calculated barriers found (electronic energies, gas phase; relative to separate molecules; products apart, ions in contact; closed-shell steps only)

# CC1=C=NOC[C@@H](S)[C@@]12CO2
  C[C@@]1(C#N)OC[C@@H](S)[C@@]12CO2   barrier 37 ± 9 kJ/mol, ΔE -297 ± 3 kJ/mol  ([1,3] shift of a group)
  CC1=C=NOCC(S)=C1CO   barrier 242 ± 3 kJ/mol, ΔE -66 ± 3 kJ/mol
  CC1=C2COC1=NOCC2S   barrier 272 ± 3 kJ/mol, ΔE 55 ± 3 kJ/mol  ([1,3] shift of a group)


# C=C(C)/C(C(=C)CC)=C1/CN1
  C=C(C)C1=C(CC)CCC1=N   barrier 140 ± 3 kJ/mol, ΔE -210 ± 3 kJ/mol  ([1,5] shift of a group)
  C=C(C)C(=C=NC)C(=C)CC   barrier 224 ± 3 kJ/mol, ΔE -60 ± 3 kJ/mol
  CC[C@@]12CC[C@]1(C)/C2=C1/CN1   barrier 300 ± 9 kJ/mol, ΔE 99 ± 3 kJ/mol
  C=C(C)/C(=C1/CN1)C1(C)CC1   barrier 338 ± 9 kJ/mol, ΔE 25 ± 3 kJ/mol


# NCS/C(=C\O)CNO
  C=N.OCC(=S)CNO   barrier 168 ± 3 kJ/mol, ΔE 107 ± 3 kJ/mol


# C/C=N/P(C)Br.C=C(P)C(F)=S
  C=CN(CC(P)C(F)=S)P(C)Br   barrier 146 ± 4 kJ/mol, ΔE -53 ± 4 kJ/mol  (addition)
  C=C(PC(C)NP(C)Br)C(F)=S   barrier 176 ± 4 kJ/mol, ΔE -80 ± 4 kJ/mol  (addition)


# OC#C/C=C(/Cl)CO
  OC=C=C/C(Cl)=C/O   barrier 169 ± 2 kJ/mol, ΔE -57 ± 2 kJ/mol  ([1,5] hydrogen shift)
  C=C(Cl)C=C=C(O)O   barrier 243 ± 2 kJ/mol, ΔE -54 ± 2 kJ/mol  ([1,5] shift of a group)
  OC=C=CC1(Cl)CO1   barrier 245 ± 3 kJ/mol, ΔE 27 ± 2 kJ/mol
  O=C=C/C=C(/Cl)CO   barrier 248 ± 2 kJ/mol, ΔE -125 ± 2 kJ/mol
  O=C=C=CC(Cl)CO   barrier 275 ± 3 kJ/mol, ΔE -63 ± 2 kJ/mol  ([1,5] hydrogen shift)
  OC1=C=CC(Cl)CO1   barrier 307 ± 2 kJ/mol, ΔE -12 ± 2 kJ/mol


# N=C=C(O[C@@H](O)Cl)[C@@H](N)O
  Cl.N=C=C(OC=O)C(N)O   barrier 83 ± 3 kJ/mol, ΔE -12 ± 3 kJ/mol  (loss of hydrogen chloride)
  N=C=C(O)C(N)O.O=CCl   barrier 188 ± 3 kJ/mol, ΔE 23 ± 3 kJ/mol
  N=C=C(C=N)OC(O)Cl.O   barrier 208 ± 3 kJ/mol, ΔE 45 ± 3 kJ/mol  (loss of water)
  N[C@@H](O)[C@@]1(O[C@@H](O)Cl)C=N1   barrier 269 ± 3 kJ/mol, ΔE 27 ± 3 kJ/mol


# C=C1[C@@]2(CC)CC=C(S)[C@@]12C
  CC[C@]12C[C@@H]3C(=S)[C@@]1(C)[C@@]32C   barrier 178 ± 3 kJ/mol, ΔE 29 ± 3 kJ/mol
  C=C1[C@@H](C)[C@]1(CC)CC=C=S   barrier 307 ± 3 kJ/mol, ΔE 93 ± 3 kJ/mol
  CCC1=C2CC(C1)C(S)=C2C   barrier 322 ± 9 kJ/mol, ΔE 139 ± 3 kJ/mol  ([3,3] sigmatropic shift)


# NC(=S)/C=C(\N)[SiH3]
  N=C(S)/C=C(\N)[SiH3]   barrier 232 ± 2 kJ/mol, ΔE 48 ± 2 kJ/mol
  N=C([SiH3])CC(=N)S   barrier 257 ± 2 kJ/mol, ΔE 83 ± 2 kJ/mol
  N/C([S-])=C/C([NH3+])=[SiH2]   barrier 283 ± 2 kJ/mol, ΔE 199 ± 2 kJ/mol  ([1,3] hydrogen shift)


# [O-]C(F)c1ccncc1
  O=Cc1ccncc1.[F-]   barrier 23 ± 3 kJ/mol, ΔE 4 ± 3 kJ/mol  (dissociation)


# CN(N)C=S.ClC1OO1
  C[N+](=N)C=S.Cl.O=C[O-]   barrier 56 ± 9 kJ/mol, ΔE -86 ± 9 kJ/mol  (loss of hydrogen chloride)


# CCSC1=NS1.N#C/C(F)=C/O
  CCSC(=S)NC(F)(C#N)C=O   barrier 128 ± 4 kJ/mol, ΔE -217 ± 4 kJ/mol
  CCS[C-]1N[S+]1O/C=C(\F)C#N   barrier 153 ± 4 kJ/mol, ΔE 139 ± 4 kJ/mol  (addition)
  CCS[C@@]12N=C=C(F)[C@H](O)N1S2   barrier 155 ± 4 kJ/mol, ΔE 111 ± 4 kJ/mol  ([4+2] cycloaddition)


# C=NOC1=C(C)C1
  C#N.CC1CC1=O   barrier 94 ± 2 kJ/mol, ΔE -200 ± 2 kJ/mol  (loss of hydrogen cyanide)
  C=NC1(C)CC1=O   barrier 105 ± 9 kJ/mol, ΔE -208 ± 2 kJ/mol  ([1,3] shift of a group)